Addition, calculated barrier and reaction energy (gas phase, no zero-point energy; relative to separate molecules; closed-shell steps only; machine-learned potential)

barrier, reaction energy in eV
C#CCCC#N.C=P | N#CCC=C=CCP | 0.83 ± 0.02 | -1.11 ± 0.02
C=P.N#CCN | CPN=C=CN | 1.16 ± 0.02 | -0.23 ± 0.02
C=P.N#CCCF | FCC=C=NCP | 1.60 ± 0.02 | 0.31 ± 0.02
C=CC(=C)C.N#CCC=O | C=C(C)CCO/C=C/C#N | 1.69 ± 0.03 | -0.45 ± 0.03
CO.N#CCC1CCC1 | COC(=N)CC1CCC1 | 2.26 ± 0.03 | -0.50 ± 0.03
N#CCC(=O)O.Oc1ccccc1 | N=C(CC(=O)O)C1C=C=C(O)C=C1 | 4.06 ± 0.05 | 2.69 ± 0.04